Calculated relative energies of isomers, kcal/mol (electronic energies, gas phase; best shapes found; machine-learned potential, ±0.5 kcal/mol)

CN=C(C)C  0
C=C(C)NC  2
C=[NH+][C-](C)C  33

---

CCC/C=N/C  0
CC/C=C/NC  4
CNC1CCC1  12
[CH2-]/[NH+]=C/CCC  36

---

O=C(F)N(O)C1CC1  0
CC/C=[N+](\[O-])C(=O)F  1
C=CCO/C(F)=N/O  15

---

C=N/C=C\C=C\C  0
C=C=C(C)/C=N\C  18
CC#CC/C=N\C  18
C=NC1C/C1=C\C  24
C=C=C1CC1NC  41

---

C/C=C\CC(F)=S  0
C/C=C1\CC(F)S1  2
CCC(=S)/C=C/F  2

---

CC1(C)CNCN=N1  0
C=NNC(C)(C)C=N  5
CC1(C)CNC=[NH+][N-]1  11
C=C(C)CNCN=N  16
C=NC/N=N\C(C)C  23